Calculated reaction energies (gas phase, electronic energies; products apart; closed-shell steps only; from a machine-learned potential, ±0.7 kcal/mol)

Reactant: C=C[C@H]1CN(C#N)[C@@H]1C
Product: C=CC(C=C)CN=C=N
Reaction energy: 2.6 kcal/mol

Reactant: C=C[C@H]1CN(C#N)[C@@H]1C
Product: C=CN(C#N)C/C=C/C
Reaction energy: -1.4 kcal/mol


Reactant: CCn1cncc(C)c1=N
Product: C=C.Cc1cncnc1N
Reaction energy: 13.0 kcal/mol

Reactant: CCn1cncc(C)c1=N
Product: CCN1C=N[C@H]2C[C@H]2C1=N
Reaction energy: 21.0 kcal/mol

Reactant: CCn1cncc(C)c1=N
Product: C[C@H]1C=N[C@@H]2[C@H](C)N2C1=N
Reaction energy: 35.0 kcal/mol